Isomers by computed energy, kcal/mol (gas phase, no zero-point energy; best shapes found; machine-learned potential, ±0.5 kcal/mol)

C/C(N)=C\CBr  0
C=CC(C)(N)Br  2
C[C@]1(N)C[C@@H]1Br  13
CC1([NH3+])C[C-]1Br  77